Isomers by computed energy, kJ/mol (gas phase, no zero-point energy; best shapes found; from a machine-learned potential, ±2 kJ/mol)

O=C1CNCCN1  0
OC1=NCCNC1  41
CNCCN=C=O  48
C=C/N=C(/O)CN  97

---

CC1=COC(=O)C1(C)N  0
CC(=C=O)C(C)(N)C=O  101
CC(=[NH2+])C(=O)/C(C)=C/[O-]  139
C[C@]1(C=O)C(=O)[C@@]1(C)N  180